Computed activation energies (gas phase, electronic energies; closed-shell steps only; ±0.8 kcal/mol)

Reactant: C=C(Cl)/C(C)=C(/O)C1=C(C)C1
Product: CC1=C(Cl)CC2(C)CC2=C1O
Barrier: 27.1 kcal/mol

Reactant: CN1CCC(C)(P)N=C1SN
Product: C/N=C(/N=C(/C)P)SN.C=C
Barrier: 59.7 kcal/mol

Reactant: CN1CCC(C)(P)N=C1SN
Product: C=CC(C)(P)/N=C(\NC)SN
Barrier: 81.2 kcal/mol

Reactant: CN1CCC(C)(P)N=C1SN
Product: CCN(C)/C(=N\C(C)=P)SN
Barrier: 88.0 kcal/mol